Computed reactions and their energies (electronic energies, gas phase; reactants and products apart; closed-shell steps only; from a machine-learned potential)

**BC(C)C#CCl.S=C1C=NPC1**

| product | reaction energy (kcal/mol) | kind |
|---|---|---|
| C[C@H](BS[C@H]1C=NPC1)C#CCl | -48.9 ± 0.8 | addition |
| BC(C)=C=C(Cl)SC1C=NPC1 | -30.6 ± 0.8 | addition |

**COCSSC#CO**

| product | reaction energy (kcal/mol) | kind |
|---|---|---|
| COC=S.OC=C=S | -1.1 ± 0.6 |  |
| C=S.COC(O)=C=S | +16.1 ± 0.6 |  |
| COCS.O=C=C=S | +17.1 ± 2.1 |  |
| OC1[C]SSCOC1 | -4.8 ± 0.6 |  |

**C[C@H]1CN([C@@H](C)ON)O1**

| product | reaction energy (kcal/mol) | kind |
|---|---|---|
| C=NC(C)ON.CC=O | -26.0 ± 0.6 | retro-[2+2] cycloaddition |

**CC(=C=N)[C@H](C)O[C@@H](C)S**

| product | reaction energy (kcal/mol) | kind |
|---|---|---|
| CC(=C=N)C(C)O.CC=S | +18.0 ± 0.7 |  |